Isomers, calculated energies in kJ/mol (electronic energies, gas phase; best shapes found; from a machine-learned potential, ±2 kJ/mol)

C/C=N/[SiH](C)C < C=CN[SiH](C)C < C[SiH](C)CC=N
0, 1, 49

CC1=C(O)CC(=N)N1 < C/C(N)=C(\O)CC#N < CC(=N)C1(O)CC1=N
0, 20, 157

C=C1ON[SiH2]OC1=O < O=C=C1CO[SiH2]ON1 < C=C(C=O)ON[SiH]=O < O=C=C1CO[SiH2]NO1
0, 36, 121, 126

CC1NC=CO[SiH2]1 < CC1N=CCO[SiH2]1 < C/C([SiH3])=N/C=C\O < CC([SiH3])/N=C\C=O < CO/C=C\N=C\[SiH3]
0, 6, 150, 170, 231

C=C1C=NCC(C)=N1 < C=C1CN=CC(C)=N1 < C=C1C=NCC(=C)N1 < C=C1C=NCC2CN12 < C#C/C=N\CC(C)=N < C1=NC[C@@]23CC[C@@]12N3
0, 19, 27, 113, 161, 175

CC(=O)CO[SiH3] < C=C(CO)O[SiH3] < CC(=O)OC[SiH3] < CC1(O[SiH3])CO1
0, 52, 56, 73